Calculated reactions, lowest barriers found (gas phase, no zero-point energy; relative to the pair in contact; products in contact; ±0.7 kcal/mol)

**C=[O+]C.O=C(F)C[SiH3]**
- C=C(F)[O+]([SiH3])COC: ΔE 9.5 kcal/mol, barrier 39.1 kcal/mol
- C/[O+]=C(\F)C[SiH3].C=O: ΔE 8.2 kcal/mol, barrier 52.3 kcal/mol  (substitution at carbon)

**C=[O+]C.CCC(=O)F**
- CCC#[O+].COCF: ΔE 5.2 kcal/mol, barrier 11.8 kcal/mol  (halogen transfer)
- C=O.CC/C(F)=[O+]/C: ΔE 10.0 kcal/mol, barrier 52.3 kcal/mol  (substitution at carbon)
- C=O.CCC#[O+].CF: ΔE 10.8 kcal/mol, barrier 60.2 kcal/mol  (loss of fluoromethane)

**C=[O+]C.O=C(F)CCCO**
- COCF.[O+]#CCCCO: ΔE 4.4 kcal/mol, barrier 11.1 kcal/mol  (halogen transfer)
- C/[O+]=C(/F)CCCO.C=O: ΔE 8.3 kcal/mol, barrier 50.4 kcal/mol  (substitution at carbon)

**C=[O+]C.O=C(F)COC(F)(F)F**
- COCF.[O+]#CCOC(F)(F)F: ΔE 13.9 kcal/mol, barrier 15.6 kcal/mol  (halogen transfer)
- COCF.O=C(F)C[O+]=C(F)F: ΔE 21.7 kcal/mol, barrier 23.4 kcal/mol  (halogen transfer)
- C=[O+]COC(F)COC(F)(F)F: ΔE 8.7 kcal/mol, barrier 31.0 kcal/mol  (addition)
- C=O.C[O+](CC(=O)F)C(F)(F)F: ΔE 21.6 kcal/mol, barrier 33.6 kcal/mol  (substitution at carbon)
- C/[O+]=C(\F)COC(F)(F)F.C=O: ΔE 5.4 kcal/mol, barrier 50.2 kcal/mol  (substitution at carbon)

**C=[O+]C.O=C(F)CO**
- COCF.[O+]#CCO: ΔE 10.9 kcal/mol, barrier 14.5 kcal/mol  (halogen transfer)
- C[OH+]COCC(=O)F: ΔE -11.9 kcal/mol, barrier 19.6 kcal/mol  (addition)
- C=O.C[OH+]CC(=O)F: ΔE 8.3 kcal/mol, barrier 22.1 kcal/mol  (substitution at carbon)
- C/[O+]=C(\F)CO.C=O: ΔE 6.1 kcal/mol, barrier 50.3 kcal/mol  (substitution at carbon)
- C=O.CF.[O+]#CCO: ΔE 16.3 kcal/mol, barrier 59.6 kcal/mol  (loss of fluoromethane)

**C=[O+]C.CN(C)CC(=O)F**
- CN(C)CC#[O+].COCF: ΔE 4.5 kcal/mol, barrier 11.9 kcal/mol  (halogen transfer)
- C=[O+]COC(F)CN(C)C: ΔE 13.2 kcal/mol, barrier 28.9 kcal/mol  (addition)
- C=O.CF.CN(C)CC#[O+]: ΔE 11.3 kcal/mol, barrier 59.9 kcal/mol  (loss of fluoromethane)